Calculated reaction energies (gas phase, electronic energies; reactants and products apart; from a machine-learned potential, ±0.02 eV)

N/C(S)=C/OC(N)F
- NC(F)O/C=C(/[NH3+])[S-]: ΔE 0.90 eV
- F.N=CO/C=C(/N)S: ΔE 0.52 eV
- N=CF.NC(S)C=O: ΔE 0.43 eV
- N/C(S)=C/O.N=CF: ΔE 0.69 eV
- N=C(S)COC(N)F: ΔE -0.21 eV

* * *

BO.FC1CS1
- FC1C[OH+][BH2-]S1: ΔE -0.20 eV
- CC(F)SBO: ΔE -2.28 eV
- OBSCCF: ΔE -2.13 eV
- OBC1(F)CS1.[H][H]: ΔE -0.12 eV
- OB[C@@H]1S[C@@H]1F.[H][H]: ΔE -0.11 eV

* * *

BC.Nc1ccc(C2CS2)cc1
- CB[C@@H]1C=C([C@@H]2CS2)CC=C1N: ΔE -0.11 eV
- C[BH-]1[NH2+]C12C=CC(C1CS1)C=C2: ΔE -0.16 eV
- C=C([SH+][BH2-]C)c1ccc(N)cc1: ΔE -0.53 eV